Easiest computed reactions found for O=[N+]([O-])C1=CCC1, by partner (gas phase, electronic energies; relative to separate molecules; ±0.6 kcal/mol)

| partner | products | barrier (kcal/mol) | reaction energy (kcal/mol) |
|---|---|---|---|
| hydrogen cyanide | [O-][N+]1=C2CCC2N=CO1 | 28.7 | -10.1 |
| trimethylphosphine | CP1(C)(C)ON(C2=CCC2)O1 | 18.3 | -16.9 |
| hydrogen sulfide | [O-]/[N+](O)=C1\CCC1S | 24.0 | -12.3 |
| hydroxyborane | [O-][N+](OBO)=C1CCC1 | 16.6 | -54.6 |
| hydrogen bromide | [O-]/[N+](O)=C1\CCC1Br | 10.2 | -11.3 |
| methanethiol | CS[N+]([O-])(O)C1=CCC1 | 35.7 | +18.4 |
| methylborane | CB[C@H]1CC[C@@H]1[N+](=O)[O-] | -1.1 | -40.3 |